Isomers, calculated energies in kJ/mol (gas phase, no zero-point energy; best shapes found; ±2 kJ/mol)

C=C1CCCC(=O)S1  0
C=CC(=C)SC(C)=O  72
C=CC(=S)CCC=O  101
C=C1CCOC(=C)S1  115
C=CC(=C)SC(=C)O  148
C#CCCOC(C)=S  179
C#CSC(=C)CCO  238

C[C@]1(O)NC[C@@H](O)C1=O  0
C[C@]1(O)NC[C@H](O)C1=O  8
C=C(O)C(=O)C(O)CN  35
C=C(O)C(O)(C=O)CN  51

C=C(CF)/N=[NH+]\[O-]  0
C=C(CF)/N=[NH+]/[O-]  14
C=C(CF)N1NO1  196

C=C[C@H](CC)[C@@H]1S[C@H]1C  0
C=CC(/C=C(/C)S)CC  12
C=CC(CC)C1[SH+][C-]1C  260